Calculated reactions (electronic energies, gas phase; from a machine-learned potential, ±2 kcal/mol)

Start: CC(=C=CCCON)N=S
→ CC1=NS/C1=C/CCON: Ea = 11.3 kcal/mol  (ring closure (ring of 4))
→ C/C(C#CCCON)=[NH+]\[S-]: Ea = 47.4 kcal/mol  ([1,4] hydrogen shift)